Addition, calculated (electronic energies, gas phase; relative to separate molecules; closed-shell steps only)

reaction energy, barrier in kJ/mol
- Br.CN(C)c1ccco1 → CN(C)C1(Br)CC=CO1: -37 ± 3, 11 ± 3
- C#CN(O)C=S.O=NC(S)CO → O=NC(CO)SC[C]N(O)C=S: -27 ± 4, 144 ± 4
- C#CC=O.Nc1ccccc1 → NC1=CC=CCC1C=C=C=O: +14 ± 3, 174 ± 3
- C=COC.OB(O)c1ccco1 → COC(C)OB(O)c1ccco1: -77 ± 4, 179 ± 4
- C=CCc1ccco1.P → C=CC[C@@H]1C=C[C@@H](P)O1: -9 ± 3, 180 ± 3
- Br.N#Cc1ccc(C=O)cc1 → N#C[C@]1(Br)C=C[C@H](C=O)C=C1: +105 ± 3, 199 ± 3
- [SiH4].c1ccc(Oc2ccco2)cc1 → [SiH3]C1C=CCC(Oc2ccco2)=C1: +16 ± 4, 215 ± 4
- CS.Fc1ccc(-c2ccco2)cc1 → CSC1(c2ccco2)C=CC(F)=CC1: +65 ± 4, 237 ± 9
- BC.Clc1ccc(-c2ccco2)cc1 → CBC1C=CO/C1=C1/C=CC(Cl)=CC1: +50 ± 4, 246 ± 4
- C=CN(C)C.[SiH3]c1ccco1 → CC(c1ccc([SiH3])o1)N(C)C: -96 ± 3, 247 ± 3